Isomers by computed energy, kcal/mol (gas phase, electronic energies; best shapes found; ±0.4 kcal/mol)

O=C/C(O)=C/C=C/CO  0.0
O=CC/C=C/C(O)C=O  4.1
CO/C=C/C=C(/O)C=O  8.7
O=C[C@@H](O)/C=C/[C@@H]1CO1  25.4